Partners for C[Si](C)(C)CS: lowest computed barriers found (gas phase, electronic energies; reactants and products apart; closed-shell steps only; ±0.7 kcal/mol)

| partner | products | barrier (kcal/mol) | reaction energy (kcal/mol) |
|---|---|---|---|
| methylborane | CBC(S)[Si](C)(C)C.[H][H] | 21.7 | -3.8 |
| hydrogen bromide | C.C[Si](C)(Br)CS | 34.0 | -28.7 |
| 1,3-butadiene | C/C=C\CSC[Si](C)(C)C | 35.6 | -22.4 |
| nitrone | CN(O)CC(S)[Si](C)(C)C | 37.5 | -19.8 |
| furan | C[Si](C)(C)CSC1C=CCO1 | 37.6 | -4.6 |
| silane | C[Si](C)(C)CS[SiH3].[H][H] | 48.5 | -9.5 |
| hydrogen cyanide | C[Si](C)(C)CSC=N | 51.4 | -12.7 |
| 2-methoxybutadiene | C=C(CCSC[Si](C)(C)C)OC | 51.4 | -21.8 |
| N,N-dimethylvinylamine | C=CC(S)[Si](C)(C)C.CNC | 63.9 | 0.8 |
| trimethylamine | C.C[N+](C)(C)[Si](C)(C)[CH-]S | 73.2 | 28.6 |